Partners for O/C=C\Br: lowest calculated barriers found (gas phase, no zero-point energy; relative to separate molecules; products apart, ions in contact; closed-shell steps only)

| partner | products | barrier (kJ/mol) | reaction energy (kJ/mol) |
|---|---|---|---|
| hydroxyborane | OBC(Br)CO | 67 ± 2 | -142 ± 2 |
| isoprene | CC1=CC[C@@H](O)[C@@H](Br)C1 | 134 ± 3 | -187 ± 3 |
| methylamine | CN.O=CCBr | 82 ± 2 | -21 ± 2 |
| aniline | NC1=C[C@@H]2C=C[C@H]1[C@H](O)[C@@H]2Br | 164 ± 3 | 10 ± 3 |
| methyl hydroperoxide | COOC(O)CBr | 171 ± 2 | -94 ± 2 |
| hydrogen bromide | OC(Br)CBr | 101 ± 1 | -80 ± 2 |
| ethanol | CCOC(O)CBr | 204 ± 2 | -93 ± 2 |
| 1-methoxybutadiene | CO[C@@H]1C=CC[C@@H](O)[C@H]1Br | 128 ± 3 | -172 ± 3 |
| hydrazine | NNC(O)CBr | 130 ± 2 | -95 ± 2 |
| imidazole | O[C@@H]1[C@H](Br)[C@@H]2C=N[C@H]1N2 | 144 ± 3 | -10 ± 3 |
| methanethiol | CSC(O)CBr | 178 ± 2 | -92 ± 2 |
| nitrone | CN(O)CO/C=C\Br | 65 ± 2 | -41 ± 2 |
| water | OC(O)CBr | 215 ± 2 | -75 ± 1 |
| trimethylamine | C[N+](C)(C)/C=C\O.[Br-] | 146 ± 2 | -26 ± 2 |